Calculated reactions (electronic energies, gas phase; closed-shell steps only; from a machine-learned potential)

reaction, barrier (kJ/mol)
CC1=NCNC2=CC21C>>CC1=C[C]NCN=C1C,85 ± 3
CC1=NCNC2=CC21C>>C=N/C(C)=C(\C)C=C=N,161 ± 3
CC1=NCNC2=CC21C>>C=C1[N-]C[NH+]=C2CC12C,246 ± 3
CC1=NCNC2=CC21C>>CC1=[NH+]C[N-]C2=CC21C,260 ± 3
CC1=NCNC2=CC21C>>CC1=NCN=C2CC12C,326 ± 3
CN(O)OSC(C)(CO)CS>>C=NOSC(C)(CO)CS.O,245 ± 3
O=NC[C@H](F)[C@]12CN1CCO2>>C[C@@]1([C@@H](F)CN=O)N=CCO1,259 ± 3
C[C@@H](Cl)[C@@H](C)C(C)(C)N>>C=CC(C)C(C)(C)N.Cl,216 ± 3
C[C@@H](Cl)[C@@H](C)C(C)(C)N>>C/C=C(\C)C(C)(C)N.Cl,221 ± 3
C[C@@H](Cl)[C@@H](C)C(C)(C)N>>C.C/C(N)=C(/C)C(C)Cl,426 ± 3
O=NC(F)(Br)[SiH]1CCCC1>>F/C(Br)=N/O[SiH]1CCCC1,118 ± 5
O=NC(F)(Br)[SiH]1CCCC1>>FC1(Br)NO[Si]12CCCC2,191 ± 3
O=NC(F)(Br)[SiH]1CCCC1>>C1=[SiH]CCC1.O/N=C(\F)Br,212 ± 3
O=NC(F)(Br)[SiH]1CCCC1>>O=N[C@]1(F)CCCC[Si@H]1Br,218 ± 9
O=NC(F)(Br)[SiH]1CCCC1>>F.O=NC(Br)=[Si]1CCCC1,299 ± 3
FC1=C(C2(Cl)C=CNO2)CO1>>C=C(C(=O)F)C1(Cl)C=CNO1,92 ± 3
FC1=C(C2(Cl)C=CNO2)CO1>>N=C[C@H]1O[C@]1(Cl)C1=C(F)OC1,177 ± 9
FC1=C(C2(Cl)C=CNO2)CO1>>Clc1ccno1.FC1=CCO1,201 ± 3